Calculated relative energies of isomers, eV (electronic energies, gas phase; best shapes found; machine-learned potential, ±0.02 eV)

| isomer | energy |
|---|---|
| C=C(N)/C=C/C=O | 0.00 |
| C=C(N)/C=C\C=O | 0.16 |
| C=C(N)C1C=CO1 | 1.31 |